Ring closure (ring of 6): 6 computed examples (gas phase, no zero-point energy)

(barrier, reaction energy; kJ/mol)
- CBO/C(NC)=C(/Br)C=C=S → C/[NH+]=C1\O[BH-](C)C(=S)C=C1Br: 64 ± 9, -75 ± 3
- B/C=C(/C=C)OC=N → [BH2-]=CC1=CC[NH+]=CO1: 147 ± 2, 91 ± 2
- C=C/N=C(\C#CO)SC → CSC1=C=C(O)CC=N1: 109 ± 3, -17 ± 3
- C=C=NO/C(C=S)=C/F → C=C1[N-]O/C(=C/F)C=[S+]1: 86 ± 3, 40 ± 9
- CC(O)=C=CC(C)(C)NN → CC1(C)C=[C-]C(C)(O)[NH2+]N1: 145 ± 3, 137 ± 3
- C#C/C(O)=C(\C=N)CO → OCC1=CNC=C=C1O: 86 ± 3, -58 ± 3